Isomers, calculated energies in kJ/mol (gas phase, no zero-point energy; best shapes found; from a machine-learned potential, ±3 kJ/mol)

CC1CN(C(F)(F)F)C(=O)O1 < O=C1OCCCN1C(F)(F)F < C=CCN(C(=O)O)C(F)(F)F < C=CCO/C(O)=N/C(F)(F)F < C=CCO/C(O)=N\C(F)(F)F
0, 28, 52, 121, 128